Loss of formaldehyde, calculated barrier and reaction energy (gas phase, no zero-point energy; products apart; closed-shell steps only)

(barrier, reaction energy; kcal/mol)
CC(C)(C)CC(CO)C(N)=O>>C=O.CC(C)(C)C/C=C(/N)O  44.9 ± 0.8  +43.1 ± 0.8
COC(C)(F)C(=N)CO>>C/C(F)=C(/N)CO.C=O  62.0 ± 0.6  +23.1 ± 0.6
CC(C)(C)CC(CO)B(O)O>>C=O.CC(C)(C)CCB(O)O  88.7 ± 0.8  +17.1 ± 0.8
C=C(C)C(CO)CCC>>C=C(C)CCCC.C=O  91.7 ± 0.4  +19.2 ± 0.4
CP(C)C(CO)CCF>>C=O.CP(C)CCCF  91.7 ± 0.6  +18.0 ± 0.6
C=C[C@H](CO)C[C@@H]1CO1>>C=CCCC1CO1.C=O  92.6 ± 0.4  +19.0 ± 0.4
OCCCc1ccco1>>C=O.CCc1ccco1  93.0 ± 0.4  +18.5 ± 0.4
C=C(C)CC(CO)c1ccc(F)cc1>>C=C(C)CCc1ccc(F)cc1.C=O  93.2 ± 1.0  +19.9 ± 1.0
OCCCC(CO)C1CC1>>C=O.OCCCCC1CC1  93.5 ± 0.4  +19.2 ± 0.4
OCCCB(O)O>>C=O.CCB(O)O  95.1 ± 0.5  +18.0 ± 0.5
O=CC(CO)C[SiH3]>>C=O.O=CCC[SiH3]  96.0 ± 0.5  +20.2 ± 0.5
OCCC(CO)CC(F)(F)F>>C=O.OCCCCC(F)(F)F  96.0 ± 0.8  +19.9 ± 0.8
COCC(CO)COC(C)=O>>C=O.COCCCOC(C)=O  96.1 ± 0.5  +19.9 ± 0.5
CS(=O)(=O)C(CO)CO>>C=O.CS(=O)(=O)CCO  97.3 ± 0.6  +21.1 ± 0.6
N#CCC(Br)CO>>C=O.N#CCCBr  99.1 ± 0.5  +21.9 ± 0.5